Computed reactions, easiest found (electronic energies, gas phase; relative to separate molecules; products in contact)

Reactions of CC(P)=C=O.N=C1CCN1S

| product | barrier (kcal/mol) | reaction energy (kcal/mol) | kind |
|---|---|---|---|
| C=C(P)C(=O)NC1CCN1S | 34.7 ± 0.8 | -23.0 ± 0.8 | addition |
| C=C(P)C(=O)C1(N)CCN1S | 46.6 ± 0.8 | -10.1 ± 0.8 | addition |
| CC(=C=O)PC(=N)CCNS | 52.4 ± 0.8 | -20.2 ± 0.8 |  |
| CC(=P)C#[O+].N=C1CCN1.[SH-] | 52.4 ± 2.1 | 34.3 ± 2.1 |  |